Computed reactions and their energies (gas phase, no zero-point energy; relative to the pair in contact; products in contact; machine-learned potential)

Start: CC(=O)C(C)C.C[O-]
- C=C([O-])C(C)C.CO: reaction energy -0.40 ± 0.01 eV  (hydrogen transfer between molecules)
- CC(C)=C(C)[O-].CO: reaction energy -0.21 ± 0.01 eV  (hydrogen transfer between molecules)

Start: CC=O.[O-]O
- C=C[O-].OO: reaction energy -0.67 ± 0.01 eV  (hydrogen transfer between molecules)

Start: CC(=O)[O-].O=CCC1CO1
- CC(=O)O.[O-]/C=C\C1CO1: reaction energy 0.45 ± 0.02 eV  (hydrogen transfer between molecules)
- C=CC[O-].CC(=O)OC=O: reaction energy 1.00 ± 0.02 eV
- CC(=O)OCC([O-])CC=O: reaction energy 0.07 ± 0.02 eV

Start: CC(C)CC=O.[CH2-]C#N
- CC#N.CC(C)/C=C/[O-]: reaction energy -0.50 ± 0.03 eV  (hydrogen transfer between molecules)
- CC#N.CC1(C)CC1[O-]: reaction energy 0.36 ± 0.03 eV
- CC#N.C[C@H]1C[C@H]([O-])C1: reaction energy 0.32 ± 0.03 eV
- CC#N.[CH2-]C(C)CC=O: reaction energy 1.20 ± 0.03 eV  (hydrogen transfer between molecules)

Start: CC(=O)CCO.[CH2-]C#N
- C/C([O-])=C/CO.CC#N: reaction energy -0.62 ± 0.03 eV  (hydrogen transfer between molecules)

Start: CC=O.O=P([O-])(O)O
- CC(O)OP(=O)([O-])O: reaction energy -0.40 ± 0.02 eV  (addition)
- C.O=COP(=O)([O-])O: reaction energy -0.33 ± 0.02 eV